Computed barriers for different R in [R]C(C=O)CC(F)F ([1,3] hydrogen shift) (electronic energies, gas phase; closed-shell steps only; lowest routes found; machine-learned potential, ±3 kJ/mol)

R = hydroxymethyl: O=CC(CO)CC(F)F → O/C=C(\CO)CC(F)F

| R | barrier (kJ/mol) | reaction energy (kJ/mol) |
|---|---|---|
| carboxy | 259 | -19 |
| 4-fluorophenyl | 306 | 26 |
| methylsulfonyl | 220 | -4 |
| trifluoromethyl | 286 | 25 |
| hydroxymethyl | 303 | 35 |
| acetyl | 268 | -18 |